Calculated barriers (gas phase, electronic energies; relative to separate molecules)

reaction, barrier (kcal/mol)
C/C=C(/O)N=O>>C=C/C(O)=[NH+]/[O-]  39 ± 1
C/C=C(/O)N=O>>CC1ON=C1O  43 ± 2
C/C=C(/O)N=O>>OC1=NOCC1  64 ± 1
ClC1=CCS[C]1.OCC1(S)C=C1>>OC[C@]1(S)C=C[C@]12SCC=C2Cl  26 ± 1